Computed reactions and barriers (gas phase, electronic energies)

reactant: O=C(/C=[N:1]/CS)[OH:2]
product: O=C(/C=[NH+:1]/CS)[O-:2]
bonds: broken O2–H3; formed N1–H3
reaction energy: +19.4 ± 0.5 kcal/mol
barrier: 20.8 ± 0.5 kcal/mol

reactant: O=C(O)/C=[N:1]/C[SH:2]
product: O=C(O)/C=[NH+:1]/C[S-:2]
bonds: broken S2–H3; formed N1–H3
reaction energy: +24.2 ± 0.5 kcal/mol
barrier: 36.1 ± 0.5 kcal/mol

reactant: OC(/C=[N:1]/C[SH:3])=[O:2]
product: OC(=C[N:1]1C[S:3]1)[OH:2]
bonds: broken S3–H4; formed N1–S3, O2–H4
reaction energy: +36.1 ± 0.5 kcal/mol
barrier: 51.1 ± 0.5 kcal/mol

reactant: O=C(O)/[CH:1]=[N:2]/C[SH:3]
product: O=C(O)[CH2:1][N:2]1C[S:3]1
bonds: broken S3–H4; formed C1–H4, N2–S3
reaction energy: +15.9 ± 0.5 kcal/mol
barrier: 68.0 ± 2.1 kcal/mol

reactant: OC(/[CH:1]=N/CS)=[O:2]
product: OC(=[C:1]=NCS)[OH:2]
bonds: broken C1–H3; formed O2–H3
reaction energy: +45.3 ± 0.5 kcal/mol
barrier: 76.0 ± 0.5 kcal/mol